Easiest reactions found, calculated (gas phase, no zero-point energy; products apart; machine-learned potential, ±0.6 kcal/mol)

CN/C(=C\O)C(N)(O)Br
* CN/C(=C\O)C(=O)Br.N, barrier 37.7 kcal/mol   ΔE -0.8 kcal/mol